Calculated reaction path (gas phase, electronic energies; from a machine-learned potential, ±0.7 kcal/mol)

C/C=C(/NC)C1C(C)=C1N → CC/C(=C/C(C)=C=N)NC

Reactant (Å):
C 0.44 0.63 2.95
C 0.33 -0.48 1.94
C 0.02 -0.34 0.64
N -0.12 -1.43 -0.22
C 0.41 -2.71 0.16
C -0.23 0.98 -0.03
C -0.85 1.05 -1.41
C -2.13 0.94 -2.14
C 0.42 1.31 -1.33
N 1.62 1.72 -1.85
H 1.40 0.57 3.48
H -0.34 0.57 3.71
H 0.38 1.62 2.50
H 0.48 -1.48 2.33
H 0.05 -1.17 -1.18
H -0.18 -3.13 0.98
H 1.45 -2.66 0.49
H 0.34 -3.39 -0.68
H -0.42 1.80 0.66
H -2.86 1.64 -1.73
H -2.55 -0.06 -2.04
H -2.00 1.16 -3.20
H 1.72 1.60 -2.84
H 2.42 1.40 -1.33

Transition state (Å), 37.0 kcal/mol above it:
C 0.92 0.96 2.43
C 0.87 -0.19 1.45
C -0.27 -0.40 0.63
N -0.49 -1.59 0.03
C 0.41 -2.71 0.14
C -0.87 0.78 0.04
C -1.03 0.90 -1.45
C -2.08 1.19 -2.45
C 0.23 1.08 -1.09
N 1.50 1.14 -0.79
H 1.93 1.04 2.84
H 0.24 0.82 3.27
H 0.69 1.91 1.95
H 1.36 -1.09 1.80
H -1.05 -1.53 -0.80
H 0.47 -3.06 1.17
H 1.42 -2.46 -0.21
H 0.02 -3.53 -0.47
H -1.05 1.62 0.70
H -2.66 2.08 -2.19
H -2.79 0.36 -2.54
H -1.63 1.36 -3.43
H 2.16 1.10 -1.55
H 1.52 0.34 0.36

Product (Å), at -21.0 kcal/mol:
C -0.20 0.37 2.90
C 0.37 -0.65 1.92
C 0.10 -0.37 0.47
N 0.43 -1.42 -0.39
C 1.69 -2.12 -0.20
C -0.49 0.77 0.04
C -0.76 1.14 -1.36
C -2.10 1.75 -1.69
C 0.14 0.99 -2.31
N 1.02 0.98 -3.17
H 0.03 0.07 3.92
H -1.28 0.44 2.81
H 0.22 1.36 2.74
H -0.03 -1.64 2.15
H 0.28 -1.16 -1.36
H 1.68 -2.67 0.74
H 2.56 -1.46 -0.21
H 1.79 -2.85 -1.00
H -0.85 1.47 0.78
H -2.26 2.63 -1.06
H -2.91 1.05 -1.49
H -2.15 2.07 -2.73
H 1.07 0.12 -3.72
H 1.45 -0.72 2.07

Bond lengths, start to saddle to product (Å; atoms in order): C6–C9 1.49, 1.60, 2.44; N10–H24 1.01, 1.41, 5.53; C2–H24 4.32, 1.37, 1.09


C=CCC(=O)SCCOC → C=CCC(O)=S.C=COC

Reactant (Å):
C 1.19 0.10 2.06
C 0.65 -0.42 0.74
O 0.05 -1.47 0.64
S 0.97 0.66 -0.62
C 0.16 -0.28 -1.93
C 1.80 -0.99 2.88
C 3.03 -0.92 3.39
C -1.34 -0.07 -1.98
O -1.59 1.26 -2.35
C -2.97 1.55 -2.34
H 0.33 0.53 2.58
H 1.90 0.90 1.88
H 0.38 -1.33 -1.75
H 0.62 0.04 -2.86
H 1.19 -1.87 3.04
H 3.43 -1.73 3.99
H 3.66 -0.06 3.23
H -1.78 -0.29 -1.01
H -1.77 -0.76 -2.72
H -3.51 0.91 -3.05
H -3.09 2.59 -2.62
H -3.39 1.39 -1.34

Transition state (Å), 58.6 kcal/mol above it:
C 0.81 0.37 1.87
C 0.58 -0.22 0.50
O -0.56 -0.74 0.28
S 1.82 -0.20 -0.64
C 0.37 -0.23 -2.58
C 1.41 -0.68 2.77
C 2.65 -0.62 3.25
C -0.97 -0.20 -2.22
O -1.58 1.05 -2.21
C -2.85 1.02 -1.57
H -0.15 0.70 2.26
H 1.49 1.22 1.78
H 0.80 -1.16 -2.91
H 0.86 0.68 -2.87
H 0.79 -1.53 2.99
H 3.05 -1.40 3.87
H 3.30 0.22 3.02
H -0.79 -0.62 -0.93
H -1.60 -1.03 -2.55
H -3.51 0.31 -2.05
H -3.27 2.02 -1.66
H -2.75 0.77 -0.51

Product (Å), at 21.2 kcal/mol:
C 1.32 0.94 1.88
C 1.32 0.57 0.43
O 0.22 -0.12 0.11
S 2.49 0.95 -0.64
C -0.13 -0.80 -3.06
C 1.34 -0.28 2.76
C 2.32 -0.55 3.62
C -1.36 -0.67 -2.56
O -1.90 0.54 -2.29
C -3.08 0.49 -1.50
H 0.40 1.51 2.07
H 2.17 1.57 2.09
H 0.24 -1.79 -3.28
H 0.49 0.06 -3.27
H 0.51 -0.97 2.65
H 2.30 -1.44 4.23
H 3.17 0.12 3.73
H 0.24 -0.34 -0.83
H -1.99 -1.53 -2.34
H -3.84 -0.13 -1.98
H -3.44 1.51 -1.42
H -2.87 0.10 -0.51

Bond lengths, start to saddle to product (Å; atoms in order): S4–C5 1.80, 2.42, 3.98; C8–H18 1.09, 1.36, 2.38; O3–H18 2.73, 1.24, 0.97


CCCOP(=O)(OC)OC → C=CC.COP(=O)(O)OC (loss of propene)

Reactant (Å):
C -1.65 0.44 0.16
O -0.58 0.15 -0.77
P 0.88 -0.27 -0.34
O 1.02 -1.57 0.29
O 1.42 0.91 0.53
C 1.48 2.24 0.00
O 1.65 -0.08 -1.71
C 1.59 -1.13 -2.67
C -2.06 -0.71 1.06
C -1.29 -0.81 2.37
H -1.35 1.31 0.76
H -2.47 0.73 -0.49
H 1.72 2.90 0.84
H 0.53 2.53 -0.43
H 2.26 2.30 -0.75
H 2.36 -0.93 -3.40
H 0.61 -1.13 -3.16
H 1.77 -2.09 -2.19
H -3.12 -0.58 1.27
H -1.97 -1.64 0.49
H -0.25 -1.05 2.21
H -1.35 0.14 2.92
H -1.72 -1.58 3.00

Transition state (Å), 42.2 kcal/mol above it:
C -1.99 0.42 0.43
O -0.30 0.92 -0.54
P 0.90 0.03 -0.36
O 0.60 -1.22 0.43
O 2.10 0.77 0.34
C 2.64 1.94 -0.29
O 1.54 -0.31 -1.77
C 0.70 -0.97 -2.72
C -1.89 -0.79 1.11
C -1.81 -0.79 2.63
H -1.89 1.36 0.96
H -2.47 0.48 -0.53
H 3.20 2.47 0.47
H 1.84 2.58 -0.67
H 3.29 1.65 -1.11
H 1.32 -1.17 -3.59
H -0.14 -0.33 -2.99
H 0.33 -1.91 -2.31
H -2.43 -1.61 0.66
H -0.70 -1.07 0.77
H -1.20 0.04 2.98
H -2.80 -0.71 3.09
H -1.35 -1.71 2.99

Product (Å), at 4.6 kcal/mol:
C -2.37 0.28 0.96
O -0.12 1.18 -1.28
P 0.92 0.26 -0.82
O 0.41 -0.92 0.08
O 2.07 0.88 0.05
C 2.75 2.03 -0.46
O 1.73 -0.45 -1.97
C 1.00 -0.99 -3.07
C -2.43 -0.85 1.68
C -2.03 -0.96 3.12
H -2.01 1.20 1.40
H -2.67 0.31 -0.07
H 3.40 2.37 0.34
H 2.04 2.80 -0.72
H 3.35 1.75 -1.33
H 1.72 -1.23 -3.84
H 0.29 -0.25 -3.45
H 0.47 -1.89 -2.77
H -2.80 -1.75 1.21
H -0.45 -0.72 0.48
H -1.69 -0.00 3.50
H -2.87 -1.30 3.72
H -1.23 -1.69 3.24

Bond lengths, start to saddle to product (Å; atoms in order): C1–O2 1.44, 2.01, 3.30; C9–H20 1.09, 1.28, 2.32; O4–H20 3.00, 1.35, 0.97